Calculated relative energies of isomers, kcal/mol (gas phase, no zero-point energy; best shapes found; ±0.6 kcal/mol)

C/[N+](=C/C(=N)[O-])CO < C/[N+](=C\C(=N)[O-])CO < CN(/C=C1/NO1)CO < CN(CO)[C@@H]1[C@@H]2ON21
0.0, 9.2, 61.0, 74.9

N#CC(O)(CCl)CSNO < O=C(/C=N/CSNO)CCl < O/C(CCl)=C1\NCSNO1 < ONSCN=C=C(O)CCl
0.0, 11.8, 14.5, 32.9

C=CCC(=O)/C(C)=C\N < C/C=C/C(O)=C(\C)C=N < C=CC/C(O)=C(\C)C=N < C=CN/C=C(/C)C(=C)O < CC1=CNC[C@@H]2C[C@@]12O
0.0, 1.5, 6.5, 14.9, 45.6

C[C@@H]1C[C@H](F)C[C@H]1C=O < C[C@@H]1C[C@H](F)C/C1=C/O < C=CCC(F)C/C=C/O
0.0, 8.3, 25.5